Calculated reaction energies (gas phase, electronic energies; relative to separate molecules; closed-shell steps only; ±4 kJ/mol)

CC1SC=C1Cl.ONC1(F)CS1
1. C[C@@H]1S[C@H](ON[C@]2(F)CS2)[C@H]1Cl; ΔE -96 kJ/mol
2. C[C@@H]1SC[C@@]1(Cl)N(O)[C@]1(F)CS1; ΔE -98 kJ/mol